Isomers by computed energy, kJ/mol (gas phase, no zero-point energy; best shapes found; ±3 kJ/mol)

| isomer | energy |
|---|---|
| BC1CC(=N)C=C1CC | 0 |
| BC1=C(CC)C=CC1N | 3 |
| B[C@H]1C=NC=C[C@H]1CC | 39 |
| B/C=C(\C=C/C=N)CC | 83 |
| B[C@@H]1C(CC)=C[C@H]2N[C@@H]12 | 92 |
| [BH2-]=C1C(CC)=C[C@H]2[NH2+][C@@H]12 | 140 |

| isomer | energy |
|---|---|
| CC1=C(O)C(=N)C(Br)CP1 | 0 |
| C[C@@H]1P2C[C@@H](Br)C(=N)[C@@]12O | 42 |
| C/C(PCCBr)=C(\O)C#N | 61 |
| CC1=C([O-])C(=[NH2+])C(Br)CP1 | 62 |
| C[C@@H]1PC[C@@H](Br)C2=N[C@]21O | 165 |